Computed reactions and their energies (electronic energies, gas phase; relative to separate molecules; machine-learned potential, ±3 kJ/mol)

Reactions of CC1[C@@H]2C(=S)[C@@H]12.S/C=C1/CN1

| product | reaction energy (kJ/mol) | kind |
|---|---|---|
| C[C@H]1[C@H]2[C@H]1[C@@]2(S)[C@]1(C=S)CN1 | -124 | addition |